Calculated relative energies of isomers, kcal/mol (electronic energies, gas phase; best shapes found; ±0.6 kcal/mol)

isomer,energy
C=NCCC(=N)CC,0.0
C=NC/C(N)=C\CC,4.7
C=NCC/N=C/CC,7.1
C=NC[C@@H]1N[C@H]1CC,18.3
C=NC/C=[NH+]/[CH-]CC,41.1

isomer,energy
CNC(=O)C(C)(N)CN(O)Br,0.0
CN[C@@]1(O)ON(Br)C[C@@]1(C)N,16.2
CN1ON(Br)C[C@@](C)(N)[C@@H]1O,49.9
CC(N)CN(Br)ON(C)C=O,53.0

isomer,energy
CC(Br)=C=C=O,0.0
O=CC1=C(Br)C1,25.6
O/C=C1C=C\1Br,43.3
BrC12CC1=CO2,75.7

isomer,energy
CC1(CB=O)SC1=S,0.0
CC(=C=S)SB1CO1,34.9
CC(=S)C(=S)B1CO1,40.7